Calculated reaction energies (gas phase, no zero-point energy; reactants and products apart; closed-shell steps only; machine-learned potential)

From CC(/C=N\C#CN)C[SiH3]
→ C[C@@H]1C=N[C][C@@](N)([SiH3])C1: ΔE = 15 ± 1 kcal/mol


From CC(=S)C(F)(F)OC[SiH3]
→ CC1(S)[SiH2]COC1(F)F: ΔE = -22 ± 1 kcal/mol
→ C[C@@H]1S[C@@]1(F)OC[SiH2]F: ΔE = -41 ± 1 kcal/mol
→ CC(S)=C(F)F.O=C[SiH3]: ΔE = 29 ± 1 kcal/mol
→ C[C-]1[SH+][SiH2]COC1(F)F: ΔE = 24 ± 1 kcal/mol
→ C[SiH2]OC(F)(F)C(C)=S: ΔE = -48 ± 1 kcal/mol
→ C=C(S)C(F)(F)OC[SiH3]: ΔE = 3 ± 1 kcal/mol
→ C=[SiH2].CC(=S)C(O)(F)F: ΔE = 25 ± 1 kcal/mol


From C1=NS[C@@H]2SC[C@H]12
→ C=S.c1cnsc1: ΔE = 8 ± 1 kcal/mol
→ C1=NSCC12CS2: ΔE = -1 ± 1 kcal/mol
→ C=C/C=N\SC=S: ΔE = 15 ± 1 kcal/mol
→ S=CC1C=NSC1: ΔE = 3 ± 1 kcal/mol
→ CC1C=NSC1=S: ΔE = -11 ± 1 kcal/mol


From CC12OCN(CC1=O)O2
→ C=NCOC(C)=O.[C-]#[O+]: ΔE = -31 ± 1 kcal/mol
→ C=C1ON(CO)CC1=O: ΔE = 11 ± 1 kcal/mol
→ C=C1OCN(O)CC1=O: ΔE = 12 ± 1 kcal/mol
→ CC12OCN(C=C1O)O2: ΔE = 21 ± 1 kcal/mol


From CC(S)C1CC(=O)C1
→ C=C=O.C=CC(C)S: ΔE = 26 ± 1 kcal/mol
→ C[C@@H]1CC(=O)S[C@@H]1C: ΔE = -29 ± 1 kcal/mol
→ C[C@@H]1S[C@]2(O)C[C@H]1C2: ΔE = 2 ± 1 kcal/mol
→ CC=C1CC(=O)C1.S: ΔE = 22 ± 1 kcal/mol
→ C[C@@H](S)[C@@H](C)C=C=O: ΔE = 3 ± 1 kcal/mol
→ C[C@@H](S)[C@@H]1C=C(O)C1: ΔE = 14 ± 1 kcal/mol
→ C[C@H](C=C=O)[C@@H](C)S: ΔE = 2 ± 1 kcal/mol
→ C.O=C1CC(C=S)C1: ΔE = 21 ± 1 kcal/mol


From CCNC(C)(C)CF
→ CC[NH2+]C(C)(C)[CH-]F: ΔE = 66 ± 1 kcal/mol
→ C=C(C)CF.CCN: ΔE = 20 ± 1 kcal/mol
→ C=C.CC(C)(N)CF: ΔE = 18 ± 1 kcal/mol
→ C.C=NC(C)(C)CF: ΔE = 16 ± 1 kcal/mol
→ CC1(C)CCCN1.F: ΔE = -4 ± 1 kcal/mol
→ CC1CC(C)(C)N1.F: ΔE = 10 ± 1 kcal/mol


From C=CNC(C)=S.CC1=[O+][BH2-]CC1
→ CC(=S)N[C@@H](C)[C@]1(C)CCBO1: ΔE = -61 ± 1 kcal/mol


From C[C@@H]1N[C@@H](F)S1
→ C/C=[NH+]/C(F)[S-]: ΔE = 19 ± 1 kcal/mol
→ C/C=[NH+]\C(F)[S-]: ΔE = 20 ± 1 kcal/mol
→ CC([S-])/[NH+]=C/F: ΔE = 26 ± 1 kcal/mol
→ CC1N=CS1.F: ΔE = 8 ± 1 kcal/mol
→ CC([S-])/[NH+]=C\F: ΔE = 29 ± 1 kcal/mol


From C=C(S)NC(N)=C=O
→ C=C1NC(=[NH2+])C([O-])S1: ΔE = -11 ± 1 kcal/mol
→ C/C(S)=N/C(N)=C=O: ΔE = -10 ± 1 kcal/mol
→ C=C([SH2+])[N-]C(N)=C=O: ΔE = 59 ± 1 kcal/mol


From C/C=C\C(=O)ON=C=O
→ C=C/C=C(\O)ON=C=O: ΔE = 23 ± 1 kcal/mol
→ C=CC1C(=O)NOC1=O: ΔE = -15 ± 1 kcal/mol
→ CC(C=C=O)C(=O)N=O: ΔE = 27 ± 2 kcal/mol
→ C=CC=C=O.O=C=NO: ΔE = 35 ± 1 kcal/mol
→ CC1C=C(ON=C=O)O1: ΔE = 39 ± 1 kcal/mol
→ CC=C=C(O)ON=C=O: ΔE = 43 ± 1 kcal/mol
→ CC1C=C2OC(=O)N1O2: ΔE = 67 ± 1 kcal/mol


From C/C=C/SCF.C=c1nnoc1=C
→ C[C@@H]1Cc2onnc2C[C@H]1SCF: ΔE = -58 ± 1 kcal/mol


From CC/C(C)=C1/CO1
→ CCC1(C)CC1=O: ΔE = -11 ± 1 kcal/mol